Computed reactions, easiest found (gas phase, no zero-point energy; reactants and products apart; machine-learned potential, ±0.7 kcal/mol)

FC(F)=S.Nc1conn1

| product | barrier (kcal/mol) | reaction energy (kcal/mol) | kind |
|---|---|---|---|
| N=C1N=NOC1C(F)(F)S | 15.6 | -6.4 | addition |
| FC(F)(S)Nc1conn1 | 20.3 | -16.9 | addition |
| NC1=NN2OC1SC2(F)F | 20.9 | -1.3 | [4+2] cycloaddition |
| NC1=NN2OC1C(F)(F)S2 | 22.8 | 8.3 | [4+2] cycloaddition |
| F.FC(=S)Nc1conn1 | 29.4 | -10.2 |  |